Isomers, calculated energies in kcal/mol (electronic energies, gas phase; best shapes found)

| isomer | energy |
|---|---|
| C[C@@H]1[SiH2]OC[C@@]1(C)O | 0.0 |
| C/C(O)=C(\C)CO[SiH3] | 18.3 ± 0.6 |
| C=C([SiH3])C(C)(O)CO | 44.8 ± 0.6 |
| COC(C)([SiH3])C(C)=O | 45.0 ± 0.6 |
| CC(=O)COC(C)[SiH3] | 45.7 ± 0.6 |
| C[C@@]1(O)CO[C@]1(C)[SiH3] | 54.2 ± 0.6 |

| isomer | energy |
|---|---|
| CC(=O)SN1CC(N)OC1=O | 0.0 |
| CC(=O)SN(CC=O)C(N)=O | 8.9 ± 0.8 |
| CC(=O)SN(CC=N)C(=O)O | 14.7 ± 0.8 |
| C=C(O)SN1CC(N)OC1=O | 16.9 ± 0.8 |

| isomer | energy |
|---|---|
| CS/C=C/C(=S)C(C)=S | 0.0 |
| CS/C(C=S)=C/C1CS1 | 7.3 ± 0.7 |
| CS/C=C/C(=C=S)SC | 9.7 ± 0.6 |
| CSC1=CC(SC)C1=S | 9.7 ± 0.6 |

| isomer | energy |
|---|---|
| COC(CC=O)CC=S | 0.0 |
| CO/C(=C\CO)CC=S | 11.4 ± 0.6 |
| CO[C@H](CC=S)[C@@H]1CO1 | 22.2 ± 0.6 |

| isomer | energy |
|---|---|
| C=C1C=CC(=O)S1 | 0.0 |
| O=C1C=CCC1=S | 13.8 ± 0.5 |
| O=C=CC1CC1=S | 54.3 ± 0.5 |
| O=C1C=CC[C]S1 | 55.3 ± 0.5 |
| C=C([S-])/C=C/C#[O+] | 59.0 ± 2.1 |

| isomer | energy |
|---|---|
| CC/C(=N/O)C(=O)NC | 0.0 |
| C/C=C(/NO)C(=O)NC | 12.9 ± 0.6 |
| CCC(=N/O)/C(O)=N\C | 14.9 ± 0.6 |
| CCC(N=O)C(=O)NC | 17.8 ± 0.6 |

| isomer | energy |
|---|---|
| N[C@H]1CC[C@@H](CCl)C1 | 0.0 |
| CC(C)(Cl)CCC=N | 8.1 ± 0.6 |
| CC(CCl)CCC=N | 11.3 ± 0.6 |
| CC(CCl)C/C=C/N | 12.7 ± 0.6 |

| isomer | energy |
|---|---|
| CC1=NPCOC1C | 0.0 |
| C=C1NPCOC1C | 2.2 ± 0.6 |
| C/C=C(/C)NPC=O | 3.4 ± 0.6 |
| C[C@H]1N=PCO[C@@H]1C | 4.0 ± 0.6 |
| C=P/N=C(/C)C(C)O | 7.4 ± 0.6 |

| isomer | energy |
|---|---|
| C=C1[C@H](C)CN[C@H]1CF | 0.0 |
| C[C@@H]1CN[C@@]2(CF)C[C@@H]12 | 7.8 ± 0.6 |
| C=NC(CF)/C(C)=C\C | 14.4 ± 0.6 |

| isomer | energy |
|---|---|
| CC1(C)C[SiH2]N[Si@H]([C@H](N)Br)O1 | 0.0 |
| CC1(C)C[SiH2]N[SiH2]C(N)(Br)O1 | 48.6 ± 0.8 |
| CC(C)(O)C[SiH2]N[SiH2]C(=N)Br | 49.4 ± 0.8 |
| CC(C)(O)C[SiH2]N/[SiH]=C(\N)Br | 75.7 ± 0.8 |
| CC1(C)C[SiH2]N[SiH-]C([NH3+])(Br)O1 | 96.6 ± 0.8 |